Loss of carbon monoxide: 6 computed examples (gas phase, electronic energies; products apart; closed-shell steps only)

(barrier, reaction energy; kcal/mol)
CC/C(C)=C\C=C=O | C=C/C(C)=C\C.[C-]#[O+] | 64.7 ± 2.0 | +1.2 ± 0.3
CCC(CN)C(=O)F | CCC(F)CN.[C-]#[O+] | 91.9 ± 0.6 | +17.2 ± 0.6
O=CCC(=O)C=S | C=C(O)C=S.[C-]#[O+] | 40.9 ± 0.5 | -1.4 ± 0.5
CC[C@@H]1S[C@H]1C(=O)F | CC[C@@H]1S[C@H]1F.[C-]#[O+] | 94.0 ± 0.6 | +20.0 ± 0.6
O=C=N[C@@H]1[C@H]2C(=O)N12 | O=C=NC1=NC1.[C-]#[O+] | 99.8 ± 0.7 | -5.7 ± 0.6
N=C(C=O)OCBr | N[C]OCBr.[C-]#[O+] | 65.5 ± 0.5 | +23.7 ± 0.5